Easiest computed reactions found for COCCC(C)=O, by partner (electronic energies, gas phase; reactants and products apart; closed-shell steps only; machine-learned potential, ±0.6 kcal/mol)

- formic acid → COCCC(C)(O)OC=O (barrier 12 kcal/mol, reaction energy -8 kcal/mol)
- phosphaethene → COC/C=C(\C)OPC (barrier 27 kcal/mol, reaction energy -21 kcal/mol)
- formonitrile oxide → CC(=O)CC[O+](C)/C=N\[O-] (barrier 30 kcal/mol, reaction energy 28 kcal/mol)
- dimethylamine → COCCC(C)(O)N(C)C (barrier 31 kcal/mol, reaction energy -11 kcal/mol)
- isoprene → COCCC1(C)CC(C)=CCO1 (barrier 31 kcal/mol, reaction energy -20 kcal/mol)
- methylamine → CNC(C)(O)CCOC (barrier 34 kcal/mol, reaction energy -12 kcal/mol)
- ammonia → COCCC(C)(N)O (barrier 35 kcal/mol, reaction energy -9 kcal/mol)
- ethanol → CCOC(C)(O)CCOC (barrier 37 kcal/mol, reaction energy -10 kcal/mol)
- methanethiol → COCCC(C)(O)SC (barrier 39 kcal/mol, reaction energy -12 kcal/mol)
- hydrazine → C.COCCC(=O)NN (barrier 74 kcal/mol, reaction energy -19 kcal/mol)